Calculated reaction energies (gas phase, no zero-point energy; relative to separate molecules; products apart, ions in contact; closed-shell steps only; machine-learned potential)

reaction, reaction energy (kcal/mol)
CP1CSC1Cl >> C=P(C)(Cl)C=S  +15.2 ± 0.4
CP1CSC1Cl >> CP1(=CCl)CS1  +25.8 ± 0.4
CP1CSC1Cl >> C=PC.S=CCl  +34.4 ± 0.4
CP1CSC1Cl >> C=P1(C)SC1Cl  +23.5 ± 0.4
C=CC(C)ON.OCC12[CH-][S+]1O2 >> C/C(=C\C[C@H]1SO[C@@H]1CO)ON  -29.6 ± 0.8
C=CC(C)ON.OCC12[CH-][S+]1O2 >> C/C(=C\CC1(CO)CSO1)ON  -31.9 ± 0.8
CC[SiH](C)F >> C=C.C[SiH2]F  +34.9 ± 0.3
CC[SiH](C)F >> C/C=[Si](/C)F.[H][H]  +61.0 ± 0.3
CC[SiH](C)F >> C[SiH]1CC1.F  +75.6 ± 0.3
CC[SiH](C)F >> C=[Si](F)CC.[H][H]  +61.6 ± 0.3
CC[SiH](C)F >> C=[SiH]F.CC  +57.8 ± 0.3
CC[SiH](C)F >> C[Si]1(F)CC1.[H][H]  +48.3 ± 0.4
CC[SiH](C)F >> C.C/C=[SiH]/F  +57.5 ± 0.3
CC[SiH](C)F >> C[SiH](C)CF  +49.6 ± 0.3
CC[SiH](C)F >> C[Si](C)(C)F  -15.1 ± 0.4
CCN(C)OC(Cl)=C=O >> C/C=N/C.O=CC(=O)Cl  -45.4 ± 0.6
CCN(C)OC(Cl)=C=O >> C=NCC.O=CC(=O)Cl  -41.4 ± 0.6
C/C=C(/NC)C(C)=C=O >> CNC1=C(C)C(=O)C1C  -11.2 ± 0.6
C/C=C(/NC)C(C)=C=O >> C=C/C(NC)=C(/C)C=O  -4.8 ± 0.6
C/C=C(/NC)C(C)=C=O >> C=[NH+]C(=C/C)/C(C)=C/[O-]  +38.2 ± 2.1
C=CSC(=C=CC)C=C >> C=CC#CC(C)CC=S  -1.4 ± 0.6
C=CSC(=C=CC)C=C >> CC=C=C=CCCC=S  +7.0 ± 0.6
C=CSC(=C=CC)C=C >> C=CSC1=CC/C1=C\C  -5.5 ± 0.6
C=CSC(=C=CC)C=C >> C=C=S.C=CC#CCC  +22.7 ± 0.6
C=CSC(=C=CC)C=C >> C=C=S.CC=C=C=CC  +30.6 ± 0.6
C=CC/[S+]=C/C=[B-](O)O >> C=CCC(C=S)B(O)O  +2.9 ± 0.6
C=CC/[S+]=C/C=[B-](O)O >> C=CC.O[B-](O)=CC#[S+]  +15.6 ± 0.6
C/C(=C\O)NO.N#CC(O)CCl >> C[C@](C=O)(NO)C(=N)[C@@H](O)CCl  -19.1 ± 0.8
C/C(=C\O)NO.N#CC(O)CCl >> C[C@](C=O)(/N=C/[C@H](O)CCl)NO  -15.0 ± 0.8
C/C(=C\O)NO.N#CC(O)CCl >> C/C(=C\OC(=N)C(O)CCl)NO  -14.0 ± 0.8
C/C=C(/C=O)C1=C=CC=C1 >> C=CC(C=O)=C1C=CC=C1  -64.6 ± 2.0
NC1=CC(=O)OC1([O-])F >> F.N=C1C=C([O-])OC1=O  -16.6 ± 0.6
NC1=CC(=O)OC1([O-])F >> NC1(F)C=C([O-])OC1=O  +4.3 ± 0.6
NC1=CC(=O)OC1([O-])F >> N/C(=C/C(=O)F)C(=O)[O-]  -2.6 ± 0.6
C#CC(C(C)=O)C(NC)NC >> C#CC(/C=N\C)C(C)=O.CN  +19.3 ± 0.8
C#CC(C(C)=O)C(NC)NC >> CNC(NC)C1=C=COC1C  +33.9 ± 0.8
C#CC(C(C)=O)C(NC)NC >> C#C/C(=C(\C)O)C(NC)NC  -0.8 ± 0.8
C#CC(C(C)=O)C(NC)NC >> C=C=CC(NC)NC.C=C=O  +26.2 ± 0.8
CC(=N)C1(Br)OCC1(C)C >> CC(=N)C(=O)C(C)(C)CBr  -18.0 ± 0.7
CC(=N)C1(Br)OCC1(C)C >> C=C(C)C.CC(=N)C(=O)Br  +2.1 ± 0.7
CC(=N)C1(Br)OCC1(C)C >> C=O.CC(=N)C(Br)=C(C)C  +17.5 ± 0.7
CC(=N)C1(Br)OCC1(C)C >> C=C(N)C1(Br)OCC1(C)C  +3.0 ± 0.7